Loss of acetaldehyde, calculated (gas phase, no zero-point energy; closed-shell steps only; ±0.5 kcal/mol)

(barrier; kcal/mol)
C=NN(OC)C(C)O | CC=O.[CH2-]/[NH+]=N\OC | 34
C=NC(F)OCC | C/N=C/F.CC=O | 48
C#C[C@@](C)(Br)[C@H](C)O | C=C=C(C)Br.CC=O | 48
C#C[C@@H](OCC)[C@H](C)O | C=C=COCC.CC=O | 50
C[C@H](CS[C@@H](C)O)ON | CC(CS)ON.CC=O | 51
CC(F)OC(F)=S | CC=O.FC(F)=S | 65
C/C(Cl)=C(/Br)C(C)O | C/C(Cl)=C/Br.CC=O | 82
CCCC(=C=CS)C(C)O | CC=O.CCCC=C=CS | 84
CCOC(CC)OC | CC=O.CCCOC | 86
CC[C@@H](CC[C@@H](C)O)OC | CC=O.CCC(CC)OC | 91
C#C[C@@](C)(Br)[C@H](C)O | C#CC(C)Br.CC=O | 91
CC(C)[C@@](C)(O)[C@H](C)O | CC(C)C(C)O.CC=O | 92